Calculated relative energies of isomers, kcal/mol (electronic energies, gas phase; best shapes found; ±0.5 kcal/mol)

CCC(N)/C=C\N=C/O  0
CCC1C=CN(CO)N1  18
CC[C@H]1N[C@@H]1/C=N\CO  22
CCC1CC=[N+](CO)[N-]1  29

C[C@H]1N[C@H]2CO[C@@H]1C2  0
C[C@H]1N=CCO[C@@H]1C  1
C=CC(C)OCC=N  20
C=CC(C)/N=C\CO  21

C=C(C)/C=C/C=O  0
C=C(C)/C=C\C=O  6
CC1=C/C(=C\O)C1  21
C=C(C)C=C=CO  26
C#C/C=C(/C)CO  29
CC(C)=CC#CO  32
C=C(C)/C=C\[C]O  60

NC1=CC=PCC1  0
N=C1CCP2CC12  1
C=C1P2CCC12N  29
NC1=C2CP2CC1  37
NC1=C=CPCC1  38